Calculated relative energies of isomers, kcal/mol (electronic energies, gas phase; best shapes found; from a machine-learned potential, ±0.6 kcal/mol)

isomer,energy
FC/N=C(\F)C(F)Cl,0.0
FCN/C(F)=C(/F)Cl,8.9
FCN[C]C(F)(F)Cl,34.5